Calculated relative energies of isomers, kJ/mol (gas phase, no zero-point energy; best shapes found; machine-learned potential, ±2 kJ/mol)

isomer,energy
C/C=C1/CC(N)N/C(=C/C)S1,0
C/C=C(/C=C/N)SC(=N)CC,15
C/C=C(/CC=N)SC(=N)CC,32

---

isomer,energy
CC(=C=N)C(N)=S,0
NC(=S)C1=C(N)C1,95
N=C(S)C1CC1=N,119
N=C(S)C1=C(N)C1,149
N=C1C/C1=C(\N)S,157
NC1=CC/1=C(/N)S,199
N=C1C/C1=C(/[NH3+])[S-],220

---

isomer,energy
C=C(C)C(O)C(=O)N[SiH3],0
C=C(C)C(O)/C(O)=N\[SiH3],69
C=C(C)[C@H]1O[C@@]1(O)N[SiH3],133
C=C1C[C@](O)(N[SiH3])[C@@H]1O,135

---

isomer,energy
O=C1OCC1Oc1ccccc1,0
O=C=C(CO)Oc1ccccc1,95
OC1=C(Oc2ccccc2)CO1,146
O=C1C=CC=CC1OC1=CCO1,222